Calculated barriers (gas phase, no zero-point energy; relative to separate molecules; from a machine-learned potential, ±3 kJ/mol)

{"reactant": "C#CC=N.CC1=C(Cl)PC1", "reactions_kj_mol": [{"product": "C=C(C=N)C1(C)CP=C1Cl", "barrier": 84, "type": "addition"}, {"product": "C[C@@]12CP[C@]1(Cl)C=C=CN2", "barrier": 133, "type": "[4+2] cycloaddition"}, {"product": "C#C[C@@H](N)[C@@]1(Cl)PC=C1C", "barrier": 135, "type": "addition"}, {"product": "C=C1CPC1(Cl)/C=C/C=N", "barrier": 146, "type": "addition"}, {"product": "C#CCNC1(Cl)PCC1=C", "barrier": 188, "type": "addition"}]}